Calculated relative energies of isomers, kJ/mol (gas phase, no zero-point energy; best shapes found; ±2 kJ/mol)

isomer,energy
C=C1SC1/C=C\C,0
C#C[C@H]1S[C@@H]1CC,29
C#CC(S)/C=C\C,58
C=C[C@H]1C(=C)[C@@H]1S,67
C=C[C@H]1C(=C)[C@H]1S,67
C/C=C\C1C=C1S,107

isomer,energy
C[Si](C)(C)NC(=O)O,0
C[Si](C)(C)OC(=N)O,41
C[Si](C)(C)N=C(O)O,88

isomer,energy
COC(=O)/N=C(\C)CC(=O)O,0
C=C(C)N(C(=O)O)C(=O)OC,17
C=C(C)N1C(=O)OCC1(O)O,28

isomer,energy
CCC[BH-](P)C(C)=[NH2+],0
CCCC(C)(N)BP,14
CCC1[BH-](P)C1(C)[NH3+],108